Computed activation energies (gas phase, no zero-point energy; closed-shell steps only)

reactant: C[C:4]1=C(F)[CH:3]([O:2][CH3:1])OCC1
product: C[CH:4]1CCO[CH:3]=C1F.[CH2:1]=[O:2]
bonds: broken C1–H5, O2–C3; formed C4–H5
barrier: 237 ± 3 kJ/mol

reactant: C[O:1][CH:2]1OCC[C:3](C)=C1F
product: C[O:1][C:3]1(C)CCO[CH:2]=C1F
bonds: broken O1–C2; formed O1–C3
barrier: 293 ± 3 kJ/mol

reactant: CO[CH:1]1C(F)=C(C)C[CH2:3][O:2]1
product: CO[C:1](/C(F)=C(/C)C[CH3:3])=[O:2]
bonds: broken C1–H4, O2–C3; formed C3–H4
barrier: 406 ± 9 kJ/mol

reactant: CO[CH:1]1OCCC(C)=[C:2]1[F:3]
product: CO[C:1]1=[C:2]=C(C)CCO1.[FH:3]
bonds: broken C1–H4, C2–F3; formed F3–H4
barrier: 421 ± 3 kJ/mol